Computed reactions, easiest found (gas phase, no zero-point energy; reactants and products apart; from a machine-learned potential)

# CN(C)C(S)S

| product | barrier (kcal/mol) | reaction energy (kcal/mol) | kind |
|---|---|---|---|
| C[NH+](C)C([S-])S | 27.4 ± 0.4 | 14.1 ± 0.4 | [1,3] hydrogen shift |
| CN(C)C(=S)S.[H][H] | 75.0 ± 0.4 | 12.8 ± 0.4 | loss of hydrogen |
| C/N=C\S.CS | 85.8 ± 0.4 | 10.4 ± 0.4 | loss of methanethiol |
| CN(C)C1SS1.[H][H] | 91.2 ± 2.1 | 26.2 ± 0.4 | loss of hydrogen |


# C=C(F)CC=O.CSC(=S)CO

| product | barrier (kcal/mol) | reaction energy (kcal/mol) | kind |
|---|---|---|---|
| C=C(F)CC(O)S/C(=C\O)SC | 27.6 ± 0.9 | -8.6 ± 0.8 | addition |
| CSC(CO)SC/C(F)=C\C=O | 32.3 ± 0.9 | -12.9 ± 0.8 | addition |


# C=C(C)C(=O)COCO

| product | barrier (kcal/mol) | reaction energy (kcal/mol) | kind |
|---|---|---|---|
| C=C(C)C1(O)COCO1 | 42.4 ± 0.4 | -1.2 ± 0.4 |  |
| C=C(C)C(=O)CO.C=O | 51.1 ± 0.4 | 14.2 ± 0.4 | loss of formaldehyde |
| CC1COCOCC1=O | 58.8 ± 0.4 | -6.8 ± 0.4 |  |
| C=C(C)C(=O)OCOC | 87.1 ± 0.5 | -7.9 ± 0.4 |  |


# CN=C(O)O.N#CC(O)CCl

| product | barrier (kcal/mol) | reaction energy (kcal/mol) | kind |
|---|---|---|---|
| CN(C(=N)C(O)CCl)C(=O)O | 12.9 ± 0.8 | -28.8 ± 0.8 | addition |
| C=NC(O)(O)C(=N)C(O)CCl | 46.5 ± 0.8 | -0.6 ± 0.8 | addition |
| C/N=C(\O)OC(=N)C(O)CCl | 50.6 ± 0.8 | -5.6 ± 0.8 | addition |
| C/N=C(O)/N=C(\O)C(O)CCl | 71.8 ± 0.8 | -21.3 ± 0.8 |  |